Easiest reactions found, calculated (gas phase, no zero-point energy; reactants and products apart; closed-shell steps only; ±3 kJ/mol)

Reactions of C/N=C(/N)Br.C=C1NC1(F)F

| product | reaction energy (kJ/mol) | barrier (kJ/mol) | kind |
|---|---|---|---|
| CNC(N)(Br)CC1=NC1(F)F | -103 | 63 | addition |
| C=N[C@](N)(Br)[C@]1(C)NC1(F)F | -108 | 147 | addition |
| C=C(N(C)C(=N)Br)C(N)(F)F | -202 | 151 |  |
| C=N[C@](N)(Br)C[C@H]1NC1(F)F | -115 | 155 | addition |

---

Reactions of C=COC.FC(F)c1ccccc1

| product | reaction energy (kJ/mol) | barrier (kJ/mol) | kind |
|---|---|---|---|
| CO[C@H]1C[C@@H]2C=C[C@H]1C=C2C(F)F | 8 | 170 | [4+2] cycloaddition |
| CO[C@H]1C[C@@H]2C=C[C@H]1C(C(F)F)=C2 | 7 | 170 | [4+2] cycloaddition |
| CO[C@H]1C[C@@H]2C=C[C@@]1(C(F)F)C=C2 | 9 | 172 | [4+2] cycloaddition |
| CO[C@H](C)[C@@H]1C=CC=CC1=C(F)F | 51 | 225 | addition |
| COCCC1C=CC=CC1=C(F)F | 54 | 232 | addition |

---

Reactions of CB(/C([SiH3])=C\O)C(C)C

| product | reaction energy (kJ/mol) | barrier (kJ/mol) | kind |
|---|---|---|---|
| C#C[SiH3].CB(O)C(C)C | -6 | 141 |  |
| C=CC.CB/C([SiH3])=C\O | 141 | 155 | loss of propene |
| CB(C(C)C)C([SiH3])C=O | -20 | 194 | [1,3] hydrogen shift |
| CB1[C@H]([SiH3])[C@H](O)C[C@H]1C | -39 | 351 |  |

---

Reactions of CN(C)C.[SiH3]c1ccccc1

| product | reaction energy (kJ/mol) | barrier (kJ/mol) | kind |
|---|---|---|---|
| C.CN(C)[SiH2]c1ccccc1 | -121 | 315 |  |